Calculated reaction path (gas phase, electronic energies; ±0.6 kcal/mol)

CC1CC=NC1(F)F → CC1C=CN=C1F.F (loss of hydrogen fluoride)

15
reactant, positions in Å
C 0.337 1.729 -0.119
C 0.170 0.260 -0.448
C -1.215 -0.333 -0.175
C -0.856 -1.717 0.292
N 0.372 -1.928 0.567
C 1.071 -0.678 0.357
F 1.374 -0.165 1.576
F 2.247 -0.906 -0.261
H 1.357 2.058 -0.314
H 0.115 1.916 0.930
H -0.335 2.332 -0.726
H 0.424 0.078 -1.493
H -1.737 0.204 0.621
H -1.869 -0.346 -1.046
H -1.582 -2.512 0.414

15
transition state, 61 kcal/mol above the reactant
C 0.471 1.672 -0.441
C 0.177 0.195 -0.570
C -1.169 -0.367 -0.073
C -0.846 -1.730 0.180
N 0.448 -1.952 0.419
C 0.991 -0.753 0.235
F 0.172 0.160 1.926
F 2.238 -0.566 0.484
H 1.496 1.879 -0.745
H 0.338 1.991 0.587
H -0.193 2.237 -1.091
H 0.302 -0.131 -1.611
H -0.889 -0.012 1.101
H -2.113 -0.085 -0.515
H -1.551 -2.542 0.294

15
product, 16 kcal/mol relative to the reactant
C 0.585 1.532 -0.345
C 0.303 0.108 -0.828
C -1.016 -0.484 -0.424
C -0.759 -1.612 0.263
N 0.636 -1.882 0.406
C 1.196 -0.921 -0.206
F -1.284 0.662 2.456
F 2.506 -0.808 -0.297
H 1.602 1.820 -0.601
H 0.460 1.603 0.734
H -0.103 2.230 -0.816
H 0.423 0.061 -1.915
H -1.232 0.080 1.738
H -1.984 -0.082 -0.679
H -1.461 -2.311 0.690

Changing bonds at start, saddle and product (Å; atoms numbered as listed): C3–H13 1.09, 1.26, 2.24; C6–F7 1.36, 2.09, 3.97; F7–H13 3.28, 1.35, 0.93


NOC(O)(F)CO → F.NOC(=O)CO (loss of hydrogen fluoride)

13
reactant, positions in Å
N 0.702 1.498 -1.184
O -0.045 0.286 -1.013
C -0.295 0.109 0.343
O 0.797 0.338 1.123
F -1.298 0.995 0.695
C -0.811 -1.295 0.568
O 0.188 -2.260 0.362
H 1.347 1.263 -1.929
H 0.035 2.161 -1.564
H 1.243 1.098 0.719
H -1.217 -1.325 1.581
H -1.611 -1.490 -0.142
H 0.941 -2.008 0.903

13
transition state, 39 kcal/mol above the reactant
N 0.363 1.584 -1.567
O -0.380 0.456 -1.053
C -0.045 0.065 0.132
O 1.099 0.421 0.648
F -0.768 1.240 1.459
C -0.756 -1.182 0.580
O -0.040 -2.298 0.091
H 1.261 1.531 -1.087
H 0.514 1.291 -2.527
H 0.533 1.013 1.379
H -0.823 -1.162 1.664
H -1.751 -1.210 0.148
H 0.771 -2.376 0.597

13
product, -7 kcal/mol relative to the reactant
N 0.062 1.708 -1.923
O -0.577 0.515 -1.416
C -0.084 0.088 -0.263
O 0.898 0.578 0.259
F 1.183 -0.190 2.699
C -0.922 -1.034 0.314
O -0.155 -1.986 0.987
H 0.935 1.767 -1.398
H 0.302 1.424 -2.867
H 1.222 0.180 1.833
H -1.673 -0.561 0.957
H -1.442 -1.532 -0.498
H 0.229 -1.585 1.776

Bond lengths, start to saddle to product (Å; atoms in order): C3–F5 1.38, 1.91, 3.23; O4–H10 0.97, 1.10, 1.66; F5–H10 2.54, 1.32, 0.94


C=C=C[C@@H](C)[C@](O)(Cl)NC → C=C=CC(C)C(=O)NC.Cl (loss of hydrogen chloride)

22
reactant, positions in Å
C 0.599 -1.571 3.413
C 0.484 -1.547 2.111
C 0.393 -1.512 0.805
C 0.678 -0.276 -0.009
C 1.677 -0.575 -1.121
C -0.631 0.356 -0.502
O -1.506 0.621 0.513
Cl -1.483 -0.993 -1.610
N -0.431 1.521 -1.240
C -1.627 2.243 -1.656
H 1.536 -1.835 3.882
H -0.241 -1.333 4.052
H 0.094 -2.405 0.266
H 1.091 0.486 0.656
H 1.957 0.328 -1.663
H 2.585 -0.990 -0.688
H 1.265 -1.297 -1.823
H -1.536 -0.159 1.078
H 0.177 1.334 -2.023
H -2.303 1.617 -2.243
H -1.316 3.097 -2.251
H -2.153 2.604 -0.779

22
transition state, 7 kcal/mol above the reactant
C 0.955 -1.478 3.484
C 0.668 -1.441 2.209
C 0.381 -1.391 0.934
C 0.691 -0.178 0.094
C 1.586 -0.534 -1.090
C -0.563 0.554 -0.323
O -1.662 0.505 0.398
Cl -1.714 -1.521 -1.548
N -0.497 1.487 -1.225
C -1.683 2.166 -1.737
H 1.917 -1.830 3.829
H 0.230 -1.166 4.223
H -0.090 -2.224 0.428
H 1.205 0.542 0.742
H 1.953 0.347 -1.620
H 2.460 -1.071 -0.726
H 1.032 -1.169 -1.781
H -2.009 -0.408 0.213
H 0.354 1.544 -1.758
H -2.282 1.442 -2.287
H -1.361 2.973 -2.385
H -2.261 2.563 -0.909

22
product, -13 kcal/mol relative to the reactant
C 1.312 -0.978 3.280
C 0.784 -1.079 2.088
C 0.276 -1.179 0.888
C 0.694 -0.285 -0.256
C 1.232 -1.104 -1.428
C -0.509 0.528 -0.700
O -1.484 0.015 -1.245
Cl -2.214 -2.926 -1.460
N -0.443 1.851 -0.461
C -1.530 2.754 -0.776
H 2.197 -1.541 3.545
H 0.871 -0.339 4.033
H -0.474 -1.933 0.674
H 1.470 0.393 0.105
H 1.505 -0.458 -2.263
H 2.113 -1.661 -1.114
H 0.482 -1.812 -1.772
H -1.912 -1.656 -1.405
H 0.360 2.199 0.028
H -2.193 2.247 -1.467
H -1.140 3.655 -1.243
H -2.090 3.027 0.117

Bond lengths, start to saddle to product (Å; atoms in order): C6–Cl8 1.94, 2.67, 3.93; O7–H18 0.96, 0.99, 1.73; Cl8–H18 2.81, 2.10, 1.31